Computed reactions, easiest found (gas phase, no zero-point energy; relative to separate molecules)

reaction, reaction energy, barrier (kJ/mol)
C=CC=C.O=C=Cc1ccco1>>C=C[C@H]1CC(=O)[C@H]1c1ccco1  -92 ± 2  68 ± 2
C=CC=C.O=C=Cc1ccco1>>O=C1CC=CCC1c1ccco1  -190 ± 2  109 ± 9
C=CC=C.O=C=Cc1ccco1>>C=C[C@H]1C[C@H]2C=COC2=CC1=O  -137 ± 2  111 ± 2
C=CC=C.O=C=Cc1ccco1>>C=C[C@H]1C[C@@H]2C=COC2=CC1=O  -133 ± 2  128 ± 2
C=CC=C.O=C=Cc1ccco1>>C=CCCC1C=COC1=C=C=O  4 ± 2  189 ± 2